Calculated reactions, lowest barriers found (electronic energies, gas phase; reactants and products apart; closed-shell steps only; machine-learned potential)

# CO/C(C)=C\ON

| product | barrier (kcal/mol) | reaction energy (kcal/mol) | kind |
|---|---|---|---|
| C=[O+][C-](C)CON | 61.0 ± 0.5 | 44.8 ± 0.5 | [1,4] hydrogen shift |
| C=C=CON.CO | 79.1 ± 0.5 | 33.0 ± 0.5 | loss of methanol |

* * *

# CN(S)OC=S.O/N=C(\O)Br

| product | barrier (kcal/mol) | reaction energy (kcal/mol) | kind |
|---|---|---|---|
| CN(S)OC(S)O/N=C(\O)Br | 34.1 ± 0.8 | -10.3 ± 0.8 | addition |
| CN(S)O[C@@H](S)[C@@](O)(Br)N=O | 37.1 ± 0.8 | 3.4 ± 0.8 | addition |

* * *

# CCNOC(F)CC

| product | barrier (kcal/mol) | reaction energy (kcal/mol) | kind |
|---|---|---|---|
| C/C=C/ONCC.F | 51.4 ± 0.6 | 22.2 ± 0.6 | loss of hydrogen fluoride |
| CC=N.CCC(O)F | 57.6 ± 0.6 | -21.1 ± 0.6 |  |
| CCC=O.CCNF | 81.5 ± 2.1 | 26.8 ± 0.6 |  |
| CCC(F)OCNC | 85.3 ± 0.6 | -22.7 ± 0.6 |  |

* * *

# N#C[C@@H]1C[C@H](Cl)[C@@H]1NCN=O

| product | barrier (kcal/mol) | reaction energy (kcal/mol) | kind |
|---|---|---|---|
| N=C=CCC(Cl)/C=N/CN=O | 46.2 ± 0.8 | 18.4 ± 0.8 |  |

* * *

# S=NC1C=C2OC=C2O1

| product | barrier (kcal/mol) | reaction energy (kcal/mol) | kind |
|---|---|---|---|
| O1C2=C3O[C@H]2SN2[C@H]1[C@H]32 | 18.5 ± 2.1 | -7.6 ± 2.1 |  |
| S/N=C1\C=C2OC=C2O1 | 48.6 ± 2.1 | -24.5 ± 2.1 | [1,3] hydrogen shift |

* * *

# CSN1CCCC1(N)F

| product | barrier (kcal/mol) | reaction energy (kcal/mol) | kind |
|---|---|---|---|
| CSN1CCCC1=N.F | 21.3 ± 0.6 | 8.7 ± 0.7 | loss of hydrogen fluoride |
| CSN1CCC=C1N.F | 23.3 ± 0.6 | 20.2 ± 0.6 | loss of hydrogen fluoride |
| C=S.NC1(F)CCCN1 | 58.5 ± 0.6 | 21.1 ± 0.6 |  |
| CSNCCCC(=N)F | 63.8 ± 0.6 | 14.2 ± 0.6 |  |
| CS/N=C(\N)CCCF | 79.2 ± 0.6 | 5.9 ± 0.7 |  |

* * *

# N=C1SC1(O)ON

| product | barrier (kcal/mol) | reaction energy (kcal/mol) | kind |
|---|---|---|---|
| N=C(S)C(=O)ON | 10.2 ± 0.5 | -27.8 ± 0.5 |  |
| N=C(ON)C(O)=S | 42.3 ± 0.5 | -21.7 ± 0.5 |  |
| N=C(O)C(=S)ON | 45.2 ± 0.5 | -22.9 ± 0.5 |  |

* * *

# COC/C=C(\N)SCON

| product | barrier (kcal/mol) | reaction energy (kcal/mol) | kind |
|---|---|---|---|
| C=CC(=N)SCON.CO | 35.1 ± 0.7 | 12.3 ± 0.7 | loss of methanol |
| COCC=C=N.NOCS | 68.5 ± 0.7 | 30.9 ± 0.7 |  |